Isomers by computed energy, kcal/mol (gas phase, electronic energies; best shapes found; from a machine-learned potential)

CNC(C)F  0.0
CCNCF  3.1 ± 0.4
CN(C)CF  9.6 ± 0.3
CCN(C)F  47.1 ± 0.3

---

NC(=O)C1=C(N)C(BP)=CC1  0.0
NC(=O)C1C=CC(BP)=C1N  0.9 ± 0.8
N=C1C(BP)=CC/C1=C(\N)O  12.8 ± 0.8
N=C(O)C1=C(N)C(BP)=CC1  13.3 ± 0.8
N=C(O)C1CC=C(BP)C1=N  15.9 ± 0.8

---

N=C1CCC(=O)SC1S  0.0
N[C@@]12C[C@@H]1C(=O)S[C@H]2S  7.4 ± 0.6
N=C1CC=C(O)SC1S  14.8 ± 0.6
N=C(C=S)CCC(O)=S  17.0 ± 0.6
OC(=S)C1C/C(=C/S)N1  27.4 ± 0.6
N=C(CC=C=O)C(S)S  28.9 ± 0.6
N=C(C=S)C/C=C(/O)S  31.8 ± 0.6

---

C=C=CCC(=C=S)C(F)=C=O  0.0
C=C1CC1C(=C=S)C(F)=C=O  5.1 ± 0.8
O=C=C(F)C#CSCC1=CC1  31.4 ± 0.8

---

CC=C(C=O)C=O  0.0
C/C=C\C(=O)C=O  2.6 ± 0.3
CC(C=O)C=C=O  4.0 ± 0.3
C[C@@H]1[C@H]2O[C@@]12C=O  53.4 ± 0.3

---

CC#CCO[Si](C)=O  0.0
CC#C[C@@H]1O[Si@]1(C)O  1.8 ± 0.6
CC1=C(CO[SiH]=O)C1  29.7 ± 0.6